[R]C(=C)C with hydrogen cyanide (addition): computed barriers against R (gas phase, electronic energies; relative to separate molecules; lowest routes found)

R = amino: C#N.C=C(C)N → C=NCC(=C)N

barrier, kcal/mol
C#N.C=C(C)C(C)(C)C → C=NCC(=C)C(C)(C)C: 44.5 ± 0.7
C#N.C=CC → C=CCN=C: 45.0 ± 0.4
C#N.C=C(C)B(O)O → C=NCC(=C)B(O)O: 45.7 ± 0.6
C#N.C=C(C)N → C=NCC(=C)N: 46.1 ± 0.4
C#N.C=C(C)Oc1ccccc1 → C=NCC(=C)Oc1ccccc1: 47.1 ± 0.8
C#N.C=C(C)F → C=NCC(=C)F: 47.2 ± 0.4